Computed reactions, easiest found (gas phase, no zero-point energy; reactants and products apart; closed-shell steps only; ±2 kJ/mol)

CC/C(=C/N)C(C)=O

| product | barrier (kJ/mol) | reaction energy (kJ/mol) | kind |
|---|---|---|---|
| CC/C(C=N)=C(\C)O | 43 | 25 | [1,5] hydrogen shift |
| C=C(O)/C(=C\N)CC | 275 | 71 | [1,3] hydrogen shift |
| CCC([C]N)C(C)=O | 301 | 175 | [1,2] hydrogen shift |

N#CN1OCN=C1ON

| product | barrier (kJ/mol) | reaction energy (kJ/mol) | kind |
|---|---|---|---|
| N#CN1OCN=C1[NH2+][O-] | 200 | 128 | [1,2] shift of a group |
| C#N.NOc1ncon1 | 213 | -72 | loss of hydrogen cyanide |

CN[C@@]1(C)[C@@H](O)[C@]1(C)N

| product | barrier (kJ/mol) | reaction energy (kJ/mol) | kind |
|---|---|---|---|
| C=[NH+][C-](C)[C@@H](O)[C@H](C)N | 286 | 68 |  |

B1N=C=CNO1.OCC1CO1

| product | barrier (kJ/mol) | reaction energy (kJ/mol) | kind |
|---|---|---|---|
| B1N=C(OCC2CO2)CNO1 | 114 | -263 | addition |

CCBCN.CCC(=N)[SiH3]

| product | barrier (kJ/mol) | reaction energy (kJ/mol) | kind |
|---|---|---|---|
| CC[SiH2]C(=N)CC.[BH2-]1C[NH2+]1 | 104 | -44 |  |
| CCBCN[SiH2]C(=N)CC.[H][H] | 155 | -38 |  |
| CCBCN[SiH3].CCC=N | 176 | -63 |  |

CCCC(F)[SiH3]

| product | barrier (kJ/mol) | reaction energy (kJ/mol) | kind |
|---|---|---|---|
| CCCC[SiH2]F | 185 | -235 |  |
| CC/C=C/[SiH3].F | 234 | 28 | loss of hydrogen fluoride |
| CCCC=[SiH2].F | 291 | 114 | loss of hydrogen fluoride |
| C[C@@H]1C[C@@H](F)[SiH2]1.[H][H] | 354 | 133 | loss of hydrogen |
| FCCCC[SiH3] | 391 | -15 |  |